Isomers, calculated energies in kcal/mol (gas phase, electronic energies; best shapes found; machine-learned potential, ±0.6 kcal/mol)

| isomer | energy |
|---|---|
| CC(O)C(=O)CCS | 0 |
| C[C@@H](O)[C@@]1(O)CCS1 | 8 |
| C/C(O)=C(/O)CCS | 9 |
| CC1(O)SCC[C-]1[OH2+] | 69 |

| isomer | energy |
|---|---|
| CNO[C@@H]1O[C@@H](N)NN1C | 0 |
| C=NC(ONC)ONCN | 31 |
| CNOC1ONCNN1C | 40 |

| isomer | energy |
|---|---|
| CC1(O)CCSNC1 | 0 |
| CCSNCC(C)=O | 9 |
| CNSCCC(C)=O | 10 |
| CC(O)(C=[NH2+])CC[S-] | 44 |

| isomer | energy |
|---|---|
| C=C1N(O)[C][C@@H]2[C@@H](Br)[C@]12Cl | 0 |
| O[N+]1=C(/C(Cl)=C/Br)CC=[C-]1 | 3 |
| C#CN(O)C(=C)/C(Cl)=C/Br | 7 |
| C=C=[N+]([O-])C(=C)/C(Cl)=C/Br | 11 |